Calculated relative energies of isomers, kJ/mol (gas phase, no zero-point energy; best shapes found; from a machine-learned potential, ±3 kJ/mol)

C=CN=C=NC(C)(C)C(=O)F < C=CN=C=N/C(C)=C(\F)OC < C=C/N=C1/N=C(C)C1(F)OC
0, 146, 158

CC#CC(PN)C(C)=S < CC#C[C@H]1S[C@]1(C)PN < CC#C/C(S)=C(\C)PN < CC#CC(S)/C(C)=P\N < CC#CC(S)/C(C)=P/N < C=C(PN)SC=C=CC < C=C(PN)C(S)C#CC < C=C=C=CC(C)(S)PN < CC1=C=CC(C)(PN)S1
0, 3, 8, 12, 13, 35, 42, 63, 97

C=CCC[C@H]1NC[C@@H](C=C)O1 ≈ C=CCC(C=O)C/C=C/CN < C=CCC(C=O)C/C=C\CN < C=CC/C=C/O/C(=C/C)CN < C=CC/C=C/OC(C=C)CN < C=C[C@H](CN)O[C@@H]1C[C@H]1C=C
0, 0, 7, 53, 63, 96

C/C=C1\N=COCC1C < C=C(C)/C(=C/C)NC=O < C=C(C)C(=C/C)/N=C\O < C[C@H]1C[C@@H](C)/C1=N/C=O < C[C@H]1C[C@H](C)C1=NC=O < CC[C@]12C[C@H]1COC=N2 < C=N/C(=C\C)C(C)C=O < [C-]#[N+]/C(=C\C)C(C)CO
0, 4, 35, 36, 38, 49, 76, 93

CC/C=C(C)\C(P)=N/N < C/C=C/C(C)=C(/P)NN < CCCC1(C)P/C1=N/N < C/C=C\C(C)=C(\P)NN < CC[C@H]1[C@H](C)[C@@]1(P)N=N
0, 39, 41, 45, 58

C=NOC(=C=O)C(C)C < CC(C)C(=C=O)N1CO1 < CC(C)C#COCN=O < CC(C)=C[C]OCN=O
0, 33, 155, 207

C/C(CCN)=P\C(C)C < CC(C)PC1(C)CCN1 < CC(C)PC1(C)[CH-]C[NH2+]1
0, 38, 313

C/N=C(\C(=O)C(C)F)N(C)C < C/N=C(\C(O)=C(\C)F)N(C)C < C=N/C(=C(\O)C(C)F)N(C)C
0, 23, 47

CCC1(N)CC(=O)C=N1 < CCC1=CC(=O)CN1N < CCC12CC(=O)CN1N2 < CCC1=[NH+][N-]CC(=O)C1 < CCC12C=C(O)CN1N2 < CCC12CC(O)=CN1N2 < C=C(O)CC1(CC)N=N1 < CCC1(C)NN1C=C=O
0, 84, 129, 169, 183, 188, 207, 255

N#CC(=O)ONC(=N)Cl < N#CC1ON=C(NCl)O1 < N#CC1ON=C(Cl)NO1 < N=C=CO/N=C(/Cl)N=O < O=NC1(Cl)N=C=CON1
0, 140, 207, 404, 471